Addition, calculated (gas phase, no zero-point energy; relative to separate molecules; closed-shell steps only; from a machine-learned potential, ±0.8 kcal/mol)

reaction energy in kcal/mol
BC.N#CCCS(=O)(=O)Cl → CBO[SH](=O)(Cl)CCC#N: -6.1
CBC.O=S(=O)(Cl)CB(O)O → CB(C)O[SH](=O)(Cl)CB(O)O: -1.4
O=S(=O)(Cl)C[SiH3].O=[O+][O-] → O=S(=O)(Cl)C([SiH3])OOO: -37.5
C#N.C=C(C)CS(=O)(=O)Cl → C=C(CC=N)CS(=O)(=O)Cl: -8.4
C/C=C/SCO.C=C/N=C(/C)Cl → C=CN[C@](C)(Cl)[C@H](C=C)SCO: -12.5
NO.O=CCS(=O)(=O)Cl → NOS(=O)(O)(Cl)CC=O: 29.0
C=C/C=C/OC.O=S(=O)(Cl)CO → C=CCC(OC)OS(=O)(Cl)=CO: 31.8
C=CC=C.O=S(=O)(Cl)CCCl → C=CC(C)OS(=O)(Cl)=CCCl: 28.5
COC(C)SCl.O=C=C/C=N/O → CC(OCC(=O)/C=C\NO)SCl: -21.2
O=S(=O)(Cl)CC1CC1.c1cc[nH]c1 → O=S(Cl)(=CC1CC1)OC1CC=CN1: 47.2